[1,2] hydrogen shift, calculated (gas phase, no zero-point energy; closed-shell steps only; ±2 kJ/mol)

barrier in kJ/mol
[OH2+]/N=C/CC1CO1 | O/[NH+]=C/CC1CO1 | 47
C/C(=N\[OH2+])c1ccc(C)cc1 | C/C(=[NH+]\O)c1ccc(C)cc1 | 117
C/C(=N/[OH2+])C1CC1 | C/C(=[NH+]/O)C1CC1 | 127
[OH2+]/N=C(\S)CC1CC1 | O/[NH+]=C(\S)CC1CC1 | 128
C/C(CC#N)=N\[OH2+] | C/C(CC#N)=[NH+]\O | 143
C=C(C)/C(C)=N\[OH2+] | C=C(C)/C(C)=[NH+]\O | 148
[OH2+]/N=C\CC(F)F | O/[NH+]=C\CC(F)F | 149
[OH2+]/N=C/CC(F)(F)F | O/[NH+]=C/CC(F)(F)F | 154
CC1=C(C(C)N(C)O)C1 | CC1=C(C(C)[NH+](C)[O-])C1 | 189
CC=C=C(Br)C(C)OO | CC=C=C(Br)C(C)[OH+][O-] | 230